Computed reactions and their energies (electronic energies, gas phase; reactants and products apart; ±0.7 kcal/mol)

From CC(=O)O.CC(Br)C(=O)O
→ CC(Br)C(=O)OC(C)(O)O: reaction energy 1.4 kcal/mol  (addition)
→ CC(=O)OC(O)(O)C(C)Br: reaction energy 0.9 kcal/mol  (addition)
→ C/C(Br)=C(/O)OC(C)(O)O: reaction energy 25.4 kcal/mol  (addition)
→ CC(=O)OC(=O)C(C)Br.O: reaction energy 11.7 kcal/mol
From CC(=O)NCCBr.CC(=O)O
→ CC(=O)OC(C)(O)NCCBr: reaction energy 5.4 kcal/mol  (addition)
→ C=C(O)OC(C)(O)NCCBr: reaction energy 34.9 kcal/mol  (addition)
→ CC(=O)N(CCBr)C(C)(O)O: reaction energy 4.2 kcal/mol  (addition)
From CC(=O)O.COC(=O)CCBr
→ COC(O)(CCBr)OC(C)=O: reaction energy 3.1 kcal/mol  (addition)
→ CC(=O)OC(=O)CCBr.CO: reaction energy 16.9 kcal/mol
→ C=C(O)OC(O)(CCBr)OC: reaction energy 32.3 kcal/mol  (addition)
→ CO/C(=C/CBr)OC(C)(O)O: reaction energy 24.7 kcal/mol  (addition)
From CC(=O)O.CC(Br)CO
→ CC(Br)COC(C)(O)O: reaction energy 1.5 kcal/mol  (addition)
→ C[C@H](Br)[C@@H](O)C(C)(O)O: reaction energy 0.4 kcal/mol  (addition)
From C#CCC(C)Br.CC(=O)O
→ C=C(CC(C)Br)OC(C)=O: reaction energy -26.1 kcal/mol  (addition)
→ CC(=O)O/C=C/CC(C)Br: reaction energy -26.4 kcal/mol  (addition)
→ CC(Br)C=C=CC(C)(O)O: reaction energy 0.9 kcal/mol  (addition)
→ C=C(O)OC(=C)CC(C)Br: reaction energy -1.7 kcal/mol  (addition)
From CC(=O)O.CC(N)Br
→ CC(Br)NC(C)(O)O: reaction energy 0.3 kcal/mol  (addition)